Calculated reactions, lowest barriers found (gas phase, no zero-point energy; products apart; closed-shell steps only; machine-learned potential)

**C=NN[Si](C)(S)C=O**
- C=N[NH2+][Si](C)([S-])C=O: Ea = 34.1 ± 0.6 kcal/mol, reaction energy +9.4 ± 0.6 kcal/mol
- C=NN[SiH](C)S.[C-]#[O+]: Ea = 43.5 ± 0.6 kcal/mol, reaction energy -0.7 ± 0.6 kcal/mol
- C#N.C[Si](N)(S)C=O: Ea = 65.3 ± 0.6 kcal/mol, reaction energy -17.2 ± 0.6 kcal/mol
- C/N=N/[Si](C)(S)C=O: Ea = 73.8 ± 0.6 kcal/mol, reaction energy +11.8 ± 0.6 kcal/mol
- C[Si@@]1(S)N=NC[C@H]1O: Ea = 77.6 ± 0.6 kcal/mol, reaction energy +3.8 ± 0.6 kcal/mol


**CN(C)OC(=S)CO**
- C=NC.O=C(S)CO: Ea = 30.4 ± 0.6 kcal/mol, reaction energy -20.9 ± 0.6 kcal/mol
- CN(C)SC(=O)CO: Ea = 38.3 ± 2.1 kcal/mol, reaction energy -31.4 ± 0.6 kcal/mol
- C=NC.OCC(O)=S: Ea = 48.7 ± 0.6 kcal/mol, reaction energy -16.9 ± 0.6 kcal/mol
- CN(C)OC1(S)CO1: Ea = 55.1 ± 0.6 kcal/mol, reaction energy +22.4 ± 0.6 kcal/mol


**CCOCC(O)=C(O)O**
- C=C(O)C(=O)O.CCO: Ea = 27.7 ± 0.4 kcal/mol, reaction energy -13.5 ± 0.4 kcal/mol
- C=C(O)C(O)O.CC=O: Ea = 50.2 ± 0.4 kcal/mol, reaction energy +4.6 ± 0.4 kcal/mol
- CCOCC(O)C(=O)O: Ea = 50.8 ± 0.4 kcal/mol, reaction energy -24.2 ± 0.4 kcal/mol
- CCOCC(O)=C=O.O: Ea = 52.0 ± 0.4 kcal/mol, reaction energy +22.5 ± 0.4 kcal/mol


**O=N[C@@]12CC[C@@H]1CS2**
- [O-][N+]1=C2CCC2CS1: Ea = 31.4 ± 2.1 kcal/mol, reaction energy -2.6 ± 0.6 kcal/mol
- O=[N+]=C1CCC1C[S-]: Ea = 36.8 ± 2.1 kcal/mol, reaction energy +25.4 ± 2.1 kcal/mol
- C=CCCC(=S)N=O: Ea = 50.5 ± 0.6 kcal/mol, reaction energy +0.3 ± 2.1 kcal/mol
- O/N=C1/CCC1C=S: Ea = 54.3 ± 0.6 kcal/mol, reaction energy -13.3 ± 0.6 kcal/mol


**C[C@@H]1CC=C(O)[C@@H](C)O1**
- C=C/C(O)=C\C.CC=O: Ea = 60.0 ± 0.4 kcal/mol, reaction energy +26.8 ± 0.4 kcal/mol
- C[C@@H]1CCC(=O)[C@@H](C)O1: Ea = 60.6 ± 0.4 kcal/mol, reaction energy -8.1 ± 0.4 kcal/mol
- C=CC/C=C(/O)C(C)O: Ea = 71.6 ± 0.4 kcal/mol, reaction energy +17.1 ± 0.4 kcal/mol
- CCOC(C)CC=C=O: Ea = 93.6 ± 0.4 kcal/mol, reaction energy +15.5 ± 0.4 kcal/mol


**S=C1N=C=CP2N=C12**
- N#C/C=P\N=C=C=S: Ea = 22.7 ± 0.6 kcal/mol, reaction energy -11.9 ± 2.1 kcal/mol
- N#C/C=P\C1=NC1=S: Ea = 29.9 ± 0.6 kcal/mol, reaction energy -7.9 ± 0.6 kcal/mol